Easiest reactions found, calculated (gas phase, no zero-point energy; relative to separate molecules; products apart, ions in contact)

product, reaction energy, barrier (kJ/mol)

**C=[N+](C)[O-].CS(=O)(=O)c1ccccn1**
CN1C[C@@]2(S(C)(=O)=O)N=CC=C[C@H]2O1	-11 ± 4	76 ± 4  ([3+2] cycloaddition)

**C=[N+](C)[O-].O=Cc1ccccn1**
CN1C[C@@H]2C=NC(C=O)=C[C@@H]2O1	9 ± 4	95 ± 4  ([3+2] cycloaddition)
CN1C[C@@H]2N=C(C=O)C=C[C@@H]2O1	-1 ± 4	101 ± 4  (cycloaddition)
CN1C[C@@H]2C=CN=C(C=O)[C@@H]2O1	13 ± 4	104 ± 4  (cycloaddition)
CN(O)Cc1cccnc1C=O	-87 ± 4	153 ± 4  (addition)
C=[N+]([O-])C(OC)c1ccccn1	-16 ± 4	291 ± 9

**C=[N+](C)[O-].NCc1ccccn1**
CN1C[C@@H]2C=CC=N[C@]2(CN)O1	-12 ± 4	100 ± 4  ([3+2] cycloaddition)
CN1C[C@@H]2C=CN=C(CN)[C@@H]2O1	1 ± 4	101 ± 4  (cycloaddition)
CN1C[C@@H]2N=C(CN)C=C[C@@H]2O1	-4 ± 4	105 ± 4  (cycloaddition)
CN(O)Cc1cccnc1CN	-88 ± 4	161 ± 4  (addition)
CN(O)CC1C=C/C(=C\N)N=C1	2 ± 4	163 ± 4  (addition)
C=[N+]([O-])CC1C=C(CN)N=CC1	27 ± 4	173 ± 4  (addition)
C=NC.NCc1cccc[n+]1[O-]	16 ± 4	220 ± 4  (substitution at oxygen)

**C=[N+](C)[O-].N#Cc1ccccn1**
CN1CN=C(c2ccccn2)O1	-105 ± 4	56 ± 4  ([3+2] cycloaddition)
CN1C[C@@H]2C(C#N)=NC=C[C@@H]2O1	6 ± 4	95 ± 4  (cycloaddition)
CN1CN2C(C#N)=CC=CC2O1	2 ± 4	99 ± 4  ([3+2] cycloaddition)
CN(O)Cc1ccnc(C#N)c1	-94 ± 4	151 ± 4  (addition)

**C=[N+](C)[O-].CP(C)c1ccccn1**
CN1C[C@@H]2C(P(C)C)=NC=C[C@@H]2O1	-3 ± 4	94 ± 4  (cycloaddition)
C=NC.CP(C)Oc1ccccn1	-200 ± 4	274 ± 4

**C=[N+](C)[O-].c1ccc(-c2cccs2)nc1**
CN1CN2C(c3cccs3)=CC=CC2O1	12 ± 4	79 ± 5  ([3+2] cycloaddition)
CN1CN2C=CC=CC2(c2cccs2)O1	21 ± 4	124 ± 5  (cycloaddition)
CN(O)Cc1ccnc(-c2cccs2)c1	-91 ± 4	155 ± 5  (addition)

**C=[N+](C)[O-].OB(O)c1ccccn1**
C=[N+]([O-])CC1(B(O)O)CC=CC=N1	41 ± 4	178 ± 4  (addition)
C=NO.C[OH+]B([O-])c1ccccn1	165 ± 4	259 ± 4

**O=[O+][O-].c1ccc(-c2ccco2)nc1**
C1=C[C@@H]2OOO[C@@H]2N=C1c1ccco1	-103 ± 4	49 ± 4  (cycloaddition)
C1=C[C@@H]2OOO[C@]2(c2ccco2)N=C1	-77 ± 4	68 ± 5  ([3+2] cycloaddition)
OOOc1cccc(-c2ccco2)n1	-220 ± 4	119 ± 9  (addition)
[O-]OO.c1cccc(-c2ccco2)[n+]#1	101 ± 9	123 ± 9  (hydrogen transfer between molecules)

**O=[O+][O-].OCCc1ccccn1**
OCC[C@@]12N=CC=C[C@@H]1OOO2	-104 ± 4	63 ± 4  ([3+2] cycloaddition)
OCCC1=N[C@@H]2OOO[C@@H]2C=C1	-105 ± 4	64 ± 4  (cycloaddition)
OCCC1=C[C@@H]2OOO[C@@H]2C=N1	-82 ± 4	70 ± 4  ([3+2] cycloaddition)
OCCC1=NC=C[C@@H]2OOO[C@H]12	-93 ± 4	76 ± 4  (cycloaddition)
OCC(OOO)c1ccccn1	-185 ± 4	92 ± 9  (addition)
OOOC(O)Cc1ccccn1	-227 ± 4	92 ± 9  (addition)
OCCc1cccc#[n+]1.[O-]OO	114 ± 9	131 ± 9  (hydrogen transfer between molecules)

**C=C(C)c1ccccn1.O=[O+][O-]**
CC1(c2ccccn2)COOO1	-238 ± 4	7 ± 4  ([3+2] cycloaddition)
C=C(C)C1=N[C@@H]2OOO[C@@H]2C=C1	-110 ± 4	48 ± 4  (cycloaddition)
C=C(C)[C@@]12N=CC=C[C@@H]1OOO2	-93 ± 4	53 ± 4  ([3+2] cycloaddition)
C=C(C)C1=C[C@@H]2OOO[C@@H]2C=N1	-94 ± 4	59 ± 4  ([3+2] cycloaddition)

**CC(=O)Cc1ccccn1.O=[O+][O-]**
CC(=O)CC1=N[C@@H]2OOO[C@@H]2C=C1	-107 ± 4	51 ± 4  (cycloaddition)
CC(=O)Cc1cccc#[n+]1.[O-]OO	102 ± 9	118 ± 9  (hydrogen transfer between molecules)
CC(=O)Cc1ncccc1OOO	-201 ± 4	142 ± 9  (addition)
CC(=O)Cc1cc(OOO)ccn1	-193 ± 4	143 ± 9  (addition)

**Nc1ccc(-c2ccccn2)cc1.O=[O+][O-]**
Nc1ccc(C2=N[C@@H]3OOO[C@@H]3C=C2)cc1	-108 ± 5	54 ± 5  (cycloaddition)
Nc1ccc(-c2cccc(OOO)n2)cc1	-224 ± 5	114 ± 10  (addition)
Nc1ccc(-c2ncccc2OOO)cc1	-177 ± 5	135 ± 10  (addition)
Nc1ccc(-c2ccc(OOO)cn2)cc1	-181 ± 5	143 ± 10  (addition)